Loss of hydrogen fluoride: 12 computed examples (electronic energies, gas phase; products apart; closed-shell steps only; ±0.03 eV)

(barrier, reaction energy; eV)
O=C[C@]1(F)CN([SiH3])O[C@H]1Br → F.O=CC1=CN([SiH3])OC1Br: 3.03, -0.19
CC=C=C(F)C(N)(F)F → CC#C/C(F)=C(/N)F.F: 2.46, 0.78
C[C@]1(F)NO[C@@]12C[C@@H]2N → C=C1NO[C@@]12C[C@@H]2N.F: 2.32, 0.89
C=C(N)C(N)(F)CF → CC(=N)C(=N)CF.F: 2.34, 0.39
C=N[C@](N)(F)[C@H]1CO1 → C=NC(=N)C1CO1.F: 1.62, 0.54
NC(O)(F)N(O)C1=CC1 → F.NC(=O)N(O)C1=CC1: 1.08, -0.32
C=COC(C=C)CF → C=COC(=C)C=C.F: 2.88, 0.19
CO[C@H](N)[C@H](F)CCCl → COC(N)/C=C/CCl.F: 2.63, 0.69
C/C(F)=C/C=C/F → C=C=C/C=C/F.F: 3.21, 1.28
C=COC/C=C/CF → C=C=CCOC=C.F: 3.21, 0.91
CC(C)[C@H](F)O[C@H](N)O → CC(C)=COC(N)O.F: 2.49, 0.89
CC=C=C(F)C(N)(F)F → C=CC#CC(N)(F)F.F: 3.10, 0.51